Calculated reaction energies (gas phase, no zero-point energy; reactants and products apart; closed-shell steps only)

**C=NO/C(C)=C\CC**
* C#N.CCCC(C)=O, ΔE -39.3 ± 0.6 kcal/mol  (loss of hydrogen cyanide)


**CC1(O)[SiH2]S1.N/C=C\Cl**
* CC(O)(S)[SiH2]N/C=C\Cl, ΔE -25.7 ± 0.6 kcal/mol


**CCC(C)(C)C(C)(N)Cl**
* CCC(C)(C)C(C)=N.Cl, ΔE 15.9 ± 0.6 kcal/mol  (loss of hydrogen chloride)
* C.CCC(C)(C)C(=N)Cl, ΔE 12.8 ± 0.6 kcal/mol  (loss of methane)
* CC(=N)Cl.CCC(C)C, ΔE 16.7 ± 0.6 kcal/mol


**C=CC(O)(F)C(=N)C=S**
* N=C=CSC/C=C(\O)F, ΔE 11.8 ± 0.6 kcal/mol  ([3,3] sigmatropic shift)
* C=CC(=O)F.N=C=CS, ΔE 14.1 ± 0.6 kcal/mol
* C=CC(=O)C(=N)C=S.F, ΔE 7.3 ± 0.6 kcal/mol  (loss of hydrogen fluoride)
* C=C[C@@]1(F)O[C@H](S)C1=N, ΔE 12.6 ± 0.6 kcal/mol
* O[C@@]1(F)C2=CSC[C@H]1N2, ΔE 36.8 ± 0.7 kcal/mol
* O[C@@]1(F)C2=CSC[C@@H]1N2, ΔE 37.3 ± 0.7 kcal/mol
* C=CC(O)(F)C(N)=C=S, ΔE 7.8 ± 0.6 kcal/mol  ([1,3] hydrogen shift)


**C=C(OC)C(=O)C(C)(C)N**
* C=C(OC)C1(O)NC1(C)C, ΔE 16.8 ± 0.7 kcal/mol
* CC(C)=N.COC(C)=C=O, ΔE 32.4 ± 0.7 kcal/mol
* C=C(C)N.COC(C)=C=O, ΔE 36.2 ± 0.7 kcal/mol
* C#CC(=O)C(C)(C)N.CO, ΔE 34.1 ± 0.7 kcal/mol  (loss of methanol)


**NC1C=CCN=C1**
* N.c1ccncc1, ΔE -19.4 ± 0.5 kcal/mol  (loss of ammonia)
* N[C@@H]1[C@H]2CC=N[C@@H]12, ΔE 7.0 ± 0.5 kcal/mol
* NC1=CN2CC2C1, ΔE 14.9 ± 0.5 kcal/mol
* C=CC/N=C\C=N, ΔE 20.8 ± 0.5 kcal/mol
* C1=NCC[C@@H]2N[C@H]12, ΔE 11.0 ± 0.5 kcal/mol
* C=NC/C=C\C=N, ΔE 19.0 ± 0.5 kcal/mol


**NNC1(ON)CC(O)=C=N1**
* N#C[C@@]1(O)C[C@]1(NN)ON, ΔE -45.6 ± 2.1 kcal/mol  ([1,3] shift of a group)
* N#CC(O)C/C(=N/N)ON, ΔE -66.7 ± 2.1 kcal/mol


**CC(C)=C1CCCC1**
* C=CCC(=C)C(C)C, ΔE 19.2 ± 0.3 kcal/mol